Computed barriers and reaction energies (gas phase, electronic energies; reactants and products apart; closed-shell steps only; from a machine-learned potential, ±0.6 kcal/mol)

C=C1SC(=C)C2=C1[CH2:1][C:2]2(C)N>>C=c1sc(=C)/c(=[C:2](/C)N)c1=[CH2:1]
broken C1–C2
Ea = 24.9 kcal/mol   ΔE -15.1 kcal/mol

CO/C(=N/[OH:1])[C:2](O)=[O:3]>>COC1=N[O:1][C:2]1(O)[OH:3]
broken O1–H4; formed O1–C2, O3–H4
Ea = 55.9 kcal/mol   ΔE 24.9 kcal/mol

CO/C(=N/[OH:1])[C:2](=O)[OH:3]>>COC(N=[O:1])=[C:2]=O.[OH2:3]
broken O1–H4, C2–O3; formed O3–H4
Ea = 58.3 kcal/mol   ΔE 54.7 kcal/mol

O=C(O)/C([O:2][CH3:1])=[N:3]\O>>O=C(O)C(=[O:2])[N:3](O)[CH3:1]
broken C1–O2; formed C1–N3
Ea = 59.6 kcal/mol   ΔE -13.8 kcal/mol

CO/[C:1](=[N:2]/[OH:3])[C:4](=O)O>>CO[C:1]#[N:2].O=[C:4](O)[OH:3]
broken C1–C4, N2–O3; formed O3–C4
Ea = 61.0 kcal/mol   ΔE -25.5 kcal/mol

CO/[C:1](=N/O)[C:2](=O)[OH:3]>>CO/[CH:1]=N/O.O=[C:2]=[O:3]
broken C1–C2, O3–H4; formed C1–H4
Ea = 71.7 kcal/mol   ΔE -9.8 kcal/mol

CO/[C:1](=N/[OH:2])C(=O)O>>CO[CH:1](N=[O:2])C(=O)O
broken O2–H3; formed C1–H3
Ea = 79.0 kcal/mol   ΔE 21.9 kcal/mol

F/[CH:3]=C/C=[NH:2].OC1([CH3:1])CNC1>>OC1([CH2:1][CH:3](F)/C=C\[NH2:2])CNC1
broken C1–H4; formed C1–C3, H4–N2
Ea = 48.0 kcal/mol   ΔE -22.3 kcal/mol

CC1([OH:1])CNC1.N=C/[CH:2]=[CH:3]/F>>CC1([O:1][CH:2](C=N)[CH2:3]F)CNC1
broken O1–H4; formed O1–C2, H4–C3
Ea = 64.0 kcal/mol   ΔE -10.6 kcal/mol

Cl[SiH2:3][C@:2]1([CH3:1])[C@H]2C[C@H]21>>C1[C@H]2[C@@H]1[C:2]2=[CH2:1].Cl[SiH3:3]
broken C1–H4, C2–Si3; formed Si3–H4
Ea = 83.6 kcal/mol   ΔE 36.7 kcal/mol